Computed activation energies (gas phase, no zero-point energy; relative to separate molecules)

B/C([CH3:1])=[CH:2]/C(C)(C)[CH:3]=[CH2:4]>>BC(=[CH2:1])[C@H:2]1C(C)(C)[C@H:3]1[CH3:4]
broken C1-H5; formed C2-C3, C4-H5
barrier 1.64 ± 0.03 eV

B/C([CH3:1])=[CH:2]/C(C)(C)[CH:3]=[CH2:4]>>BC(=[CH2:1])[C@@H:2]1C(C)(C)[C@H:3]1[CH3:4]
broken C1-H5; formed C2-C3, C4-H5
barrier 2.42 ± 0.09 eV

B/C(=C/C(C)(C)[CH:2]=[CH2:3])[CH3:1]>>BC1=CC(C)(C)[CH2:2][CH2:3][CH2:1]1
broken C1-H4; formed C1-C3, C2-H4
barrier 2.95 ± 0.09 eV

B/C(=C/[C:2](C)(C=C)[CH3:3])[CH3:1]>>BC(/C=[C:2](/C)C=C)=[CH2:1].[CH4:3]
broken C1-H4, C2-C3; formed C3-H4
barrier 3.04 ± 0.09 eV

B/C(=C/C(C)(C)[CH:2]=[CH2:3])[CH3:1]>>BC1=CC(C)(C)[CH:2]([CH3:3])[CH2:1]1
broken C1-H4; formed C1-C2, C3-H4
barrier 3.80 ± 0.03 eV

B/[C:1](C)=[CH:2]/C(C)(C)C=[CH2:3]>>B[C:1]1(C)[CH2:2]C(C)(C)C=[CH:3]1
broken C3-H4; formed C1-C3, C2-H4
barrier 4.53 ± 0.03 eV

---

N=C1[NH:1]C=[C:2]1F.OCC1(O)[CH:3]=[N:4]1>>N=C1[N:1]=C[C@:2]1(F)[C@@H:3]1[C@](O)(CO)[NH:4]1
broken N1-H5; formed C2-C3, H5-N4
barrier 0.91 ± 0.04 eV

---

NC[C:1]1=C[C@H:2]2C[C@@H]1[NH:3]2>>NC[C@@:1]12C=[CH:2]C[C@@H]1[NH:3]2
broken C2-N3; formed C1-N3
barrier 1.50 ± 0.09 eV

NCC1=[CH:1][C@H]2C[C@@H:2]1[NH:3]2>>NCC1=[CH:2]C[C@@H]2[C@H:1]1[NH:3]2
broken C2-N3; formed C1-N3
barrier 1.53 ± 0.09 eV

NCC1=[CH:1][C@@H]2N[C@H:3]1[CH2:2]2>>NCC1=[CH:3]N[C@H]2[C@@H:1]1[CH2:2]2
broken C2-C3; formed C1-C2
barrier 1.67 ± 0.09 eV

NC[C:1]1=C[C@@H:2]2N[C@H]1[CH2:3]2>>NC[C@:1]12C=[CH:2]N[C@H]1[CH2:3]2
broken C2-C3; formed C1-C3
barrier 1.68 ± 0.09 eV

NCC1=[CH:1][C@H:2]2C[C@@H]1[NH:3]2>>NCC(C1C[CH:2]=[N:3]1)=[CH2:1]
broken C1-C2, N3-H4; formed C1-H4
barrier 3.22 ± 0.03 eV